Computed reactions and their energies (gas phase, electronic energies; reactants and products apart; from a machine-learned potential, ±0.6 kcal/mol)

CO[C:1](OC[SiH3])=[O:2].[SiH4:3] → CO[CH:1](OC[SiH3])[O:2][SiH3:3] (addition): broken Si3-H4; formed C1-H4, O2-Si3; ΔE -19.1 kcal/mol

C[O:2][C:1](=O)OC[SiH3].[SiH4:3] → C[O:2][SiH3:3].O=[CH:1]OC[SiH3] (exchange): broken C1-O2, Si3-H4; formed C1-H4, O2-Si3; ΔE -18.1 kcal/mol

CO[C:2](=O)[O:1]C[SiH3].[SiH4:3] → CO[CH:2]=O.[SiH3]C[O:1][SiH3:3] (exchange): broken O1-C2, Si3-H4; formed O1-Si3, C2-H4; ΔE -18.4 kcal/mol

COC(=O)[O:2][CH2:1][SiH3].[SiH4:3] → COC(=O)[O:2][SiH3:3].[SiH3][CH3:1] (exchange): broken C1-O2, Si3-H4; formed C1-H4, O2-Si3; ΔE -44.5 kcal/mol

COC(=O)OC[SiH3:1].[SiH4:2] → COC(=O)OC[SiH2:1][SiH3:2].[H:3][H:4] (exchange): broken Si1-H3, Si2-H4; formed Si1-Si2, H3-H4; ΔE 4.1 kcal/mol

Cc1ccc([CH:2](C=[CH2:1])[O:3]C=[NH:4])cc1 → Cc1ccc(/[CH:2]=C/[CH2:1][NH:4]C=[O:3])cc1 ([3,3] sigmatropic shift): broken C2-O3; formed C1-N4; ΔE -19.0 kcal/mol

C/C=N\C#C[CH:1]1N[CH2:2]1 → C/C=N\C#C[CH-:1][NH+]=[CH2:2] (ring opening): broken C1-C2; ΔE 10.2 kcal/mol

C/C=N\C#C[CH:1]1[CH2:2][NH:3]1 → C/C=N\C#C[CH2:1][CH:2]=[NH:3] (rearrangement): broken C1-N3, C2-H4; formed C1-H4; ΔE -15.6 kcal/mol

C/C=N\C#C[CH:1]1[CH2:2][NH:3]1 → C/C=N\C#C/[CH:1]=[N:3]/[CH3:2] (rearrangement): broken C1-C2, N3-H4; formed C2-H4; ΔE -11.7 kcal/mol

C/C=N\C#C[CH:1]1[CH2:2][NH:3]1 → C/C=N\C#C[CH2:1][N:3]=[CH2:2] (rearrangement): broken C1-C2, N3-H4; formed C1-H4; ΔE -6.5 kcal/mol

C/C=N\[C:1]#C[CH:2]1[CH2:3][NH:4]1 → C/C=N\[CH:1]=C=[CH:2][CH:3]=[NH:4] (rearrangement): broken C2-N4, C3-H5; formed C1-H5; ΔE -17.9 kcal/mol

C/[CH:1]=N\C#[C:2]C1C[NH:3]1 → C[CH2:1]N=C=[C:2]1C2C[N:3]21 (rearrangement): broken N3-H4; formed C1-H4, C2-N3; ΔE 25.5 kcal/mol